[1,2] hydrogen shift, calculated reaction energy and barrier (gas phase, electronic energies; closed-shell steps only)

reaction energy, barrier in kJ/mol
CCO/C(CC)=N/S | CCO/C(CC)=[NH+]/[S-] | 37 ± 2 | 199 ± 2
C/C(O)=C(C)\C(CO)=C(\C)S | CC(=[OH+])/C(C)=C(/CO)C(C)[S-] | 203 ± 9 | 207 ± 3
O/N=C/[C@]12CO[C@H](C1)OC2 | [O-]/[NH+]=C/[C@]12CO[C@H](C1)OC2 | 57 ± 3 | 243 ± 3
CC1CN=CC1=S | CC1C=[NH+]C=C1[S-] | 68 ± 2 | 261 ± 2
OC[CH+]c1ccccc1 | [OH+]=CCc1ccccc1 | -28 ± 2 | 63 ± 2
C/C(=N\O)N(C)C | CC(N[O-])=[N+](C)C | 62 ± 2 | 230 ± 2